Computed reactions and barriers (gas phase, electronic energies; relative to separate molecules; closed-shell steps only; machine-learned potential, ±3 kJ/mol)

NSN1[C@@H:1]2N=C[S:2][S:3][C@@H:4]12>>NSN(/[CH:1]=N/C=[S:2])[CH:4]=[S:3]
broken C1-C4, S2-S3
barrier 35 kJ/mol, ΔE = -177 kJ/mol

NS[N:1]1[C@@H:2]2N=CS[S:3][C@@H:4]12>>N/[S+]=[N:1]/[CH:4]=[CH:2]/N=C\S[S-:3]
broken N1-C2, S3-C4
barrier 58 kJ/mol, ΔE = -133 kJ/mol

CO[CH:4]=[CH2:3].CP(C)/[CH:1]=N/[CH3:2]>>CO[C@H:4]([C@@H:1](N=[CH2:2])P(C)C)[CH3:3]
broken C2-H5; formed C1-C4, H5-C3
barrier 162 kJ/mol, ΔE = -87 kJ/mol

CO[CH:4]=[CH2:3].CP(C)/[CH:1]=N/[CH3:2]>>CO[C@@H:4]([C@@H:1](N=[CH2:2])P(C)C)[CH3:3]
broken C2-H5; formed C1-C4, H5-C3
barrier 169 kJ/mol, ΔE = -84 kJ/mol

CO[CH:3]=[CH2:2].CP(C)/C=N/[CH3:1]>>CO[CH:3]([CH2:1]/N=C/P(C)C)[CH3:2]
broken C1-H4; formed C1-C3, H4-C2
barrier 341 kJ/mol, ΔE = -97 kJ/mol

C=CO[CH3:3].CP(C)/[CH:1]=[N:2]/C>>C=CO[CH2:3][CH:1](P(C)C)[NH:2]C
broken C3-H4; formed C1-C3, N2-H4
barrier 378 kJ/mol, ΔE = -67 kJ/mol

C/[N:1]=C\[CH2:2]O.C=C(OC)[CH:3]=[CH2:4]>>C=C(OC)[CH2:3][CH2:4][N:1](C)/C=[CH:2]\O
broken C2-H5; formed N1-C4, H5-C3
barrier 186 kJ/mol, ΔE = -74 kJ/mol

C/N=C\C[OH:1].C=C(OC)[CH:2]=[CH2:3]>>C=C(OC)[CH:2]([O:1]C/C=N\C)[CH3:3]
broken O1-H4; formed O1-C2, H4-C3
barrier 221 kJ/mol, ΔE = -70 kJ/mol

C/N=C/[C:1](O)=[O:2].N[NH2:3]>>C/N=C/[C:1](O)([OH:2])[NH:3]N
broken N3-H4; formed C1-N3, O2-H4
barrier 169 kJ/mol, ΔE = -19 kJ/mol